[4+2] cycloaddition, calculated reaction energy (gas phase, electronic energies; relative to separate molecules; closed-shell steps only)

reaction energy in kcal/mol
C=CC=C.CC1=CC(=O)OC1=O>>C[C@]12CC=CC[C@H]1C(=O)OC2=O  -39.3 ± 0.5
C#CC1=CC(=O)OC1=O.C#N>>C#CC1=C2OC=NC1C(=O)O2  +61.3 ± 0.8
C=P.CC1=CC(=O)OC1=O>>CC12C=C(OCP1)OC2=O  +34.3 ± 0.7
C=CO.COc1ccc(C2=CC(=O)OC2=O)cc1>>COC1=C[C@H]2C[C@H](O)[C@H]3C(=O)OC(=O)C3=C2C=C1  -13.7 ± 0.7
C=P.CC(C)(C)C1=CC(=O)OC1=O>>CC(C)(C)C12C=C(OPC1)OC2=O  +21.8 ± 0.9
C=CC(=C)OC.O=C1C=C(c2ccco2)C(=O)O1>>C=C[C@]1(OC)C[C@H]2C=COC2=C2C(=O)OC(=O)[C@H]21  -12.0 ± 0.8
O=C1C=C(F)C(=O)O1.c1ccoc1>>O=C1C=C(F)[C@]2(O1)O[C@H]1C=C[C@@H]2O1  +10.2 ± 0.9
C1=CCC=C1.O=C1C=C(C2CC2)C(=O)O1>>O=C1OC(=O)[C@@]2(C3CC3)[C@H]3C=C[C@H](C3)[C@@H]12  -25.9 ± 0.6
C=CO.CS(=O)(=O)C1=CC(=O)OC1=O>>CS1(=O)=C2C(=O)OC(=O)C2C(O)CO1  -4.3 ± 1.0
C=CC(=C)C.O=C1C=C([SiH3])C(=O)O1>>CC1=CC[C@]2([SiH3])C(=O)OC(=O)[C@@H]2C1  -41.7 ± 0.9
C=P.CP(C)C1=CC(=O)OC1=O>>CP(C)C1=C2OCPC1C(=O)O2  +33.0 ± 0.8
C=COC.NCC1=CC(=O)OC1=O>>CO[C@H]1COC2=C(CN)[C@@H]1C(=O)O2  +55.0 ± 0.9
C=C=C1CC1O.S=C1CNC1=S>>C=C1SC2=C(NC2)S[C@]12C[C@@H]2O  -44.0 ± 0.8
C=CC(=C)C.C=CC1=CC(=O)OC1=O>>C=C[C@]12CC=C(C)C[C@H]1C(=O)OC2=O  -37.9 ± 0.6
N#CC1=CC(=O)OC1=O.Nc1ccccc1>>N[C@]12C=CC=C[C@H]1N=C=C1C(=O)OC(=O)[C@H]12  +46.5 ± 1.1